Computed reactions, easiest found (gas phase, electronic energies; products apart)

C=CC(F)(OCC)C(C)=O

| product | barrier (kcal/mol) | reaction energy (kcal/mol) | kind |
|---|---|---|---|
| C/C=C(/F)C(C)=O.CC=O | 49 ± 1 | +8 ± 1 | loss of acetaldehyde |
| C/C=C(\F)C(C)=O.CC=O | 52 ± 1 | +6 ± 1 | loss of acetaldehyde |
| C=C=C(OCC)C(C)=O.F | 62 ± 1 | +27 ± 1 | loss of hydrogen fluoride |
| C=C1OCCC1(F)OCC | 70 ± 2 | -1 ± 1 |  |
| C#C.CCO/C(F)=C(\C)O | 80 ± 1 | +57 ± 1 | loss of acetylene |

* * *

C=COC/C=C/CN

| product | barrier (kcal/mol) | reaction energy (kcal/mol) | kind |
|---|---|---|---|
| C=CC(CN)CC=O | 32 ± 1 | -17 ± 1 | [3,3] sigmatropic shift |
| C=C=CCN.CC=O | 60 ± 1 | +16 ± 1 | loss of acetaldehyde |
| NCC1C=COCC1 | 70 ± 1 | -22 ± 1 |  |
| CC1OCC=C1CN | 90 ± 2 | -19 ± 1 |  |

* * *

C[C@]1(Cl)[C@H](Cl)N1S

| product | barrier (kcal/mol) | reaction energy (kcal/mol) | kind |
|---|---|---|---|
| CC(Cl)(CCl)N=S | 45 ± 2 | -2 ± 2 |  |